Calculated start, saddle point and product (gas phase, electronic energies; from a machine-learned potential, ±0.5 kcal/mol)

CC#CC(Cl)CO → C=O.CC=C=CCl (loss of formaldehyde)

Start (Å)
C 0.918 0.200 1.866
C -0.052 1.052 1.053
Cl 0.704 2.625 0.627
O 2.037 -0.221 1.131
C -0.471 0.357 -0.155
C -0.761 -0.265 -1.146
C -1.145 -0.978 -2.361
H 1.290 0.784 2.703
H 0.349 -0.653 2.252
H -0.912 1.299 1.671
H 1.718 -0.648 0.331
H -1.401 -2.013 -2.137
H -0.329 -0.976 -3.080
H -2.009 -0.504 -2.822

Saddle point (Å), 49 kcal/mol above the start
C 1.007 0.059 1.728
C -0.519 1.238 1.044
Cl 0.086 2.889 0.960
O 1.476 -0.747 0.857
C -0.693 0.559 -0.122
C -0.300 -0.340 -0.919
C -0.592 -1.020 -2.200
H 1.582 0.956 1.961
H 0.411 -0.358 2.544
H -1.227 1.130 1.852
H 0.678 -0.700 -0.192
H -0.817 -2.070 -2.020
H 0.279 -0.978 -2.850
H -1.435 -0.559 -2.707

Product (Å), 18 kcal/mol from the start
C 1.796 0.005 1.889
C -1.192 1.077 0.942
Cl -0.471 2.641 1.212
O 2.048 -1.115 1.518
C -0.727 0.242 0.055
C -0.250 -0.605 -0.819
C -0.696 -0.689 -2.249
H 1.972 0.882 1.250
H 1.375 0.203 2.885
H -2.039 0.878 1.579
H 0.521 -1.293 -0.483
H -1.108 -1.677 -2.453
H 0.155 -0.548 -2.916
H -1.449 0.060 -2.474

Bond lengths, start to saddle to product (Å; atoms in order): C1–C2 1.53, 2.05, 3.31; O4–H11 0.96, 1.32, 2.52; C6–H11 2.91, 1.27, 1.09